Calculated barriers (electronic energies, gas phase)

{"reactant": "c1n[nH]c2c1CCO2", "reactions_ev": [{"product": "c1[nH]nc2c1CCO2", "barrier": 1.96, "error": 0.02, "type": "[1,5] hydrogen shift"}, {"product": "O=C1NN=CC12CC2", "barrier": 2.09, "error": 0.09, "type": "[1,3] shift of a group"}, {"product": "C1=C2CCOC2N=N1", "barrier": 2.42, "error": 0.02, "type": "[1,5] hydrogen shift"}, {"product": "c1[n-]nc2c1CC[OH+]2", "barrier": 3.97, "error": 0.02, "type": "hydrogen shift"}]}